Calculated reaction energies (gas phase, no zero-point energy; products apart; ±0.5 kcal/mol)

Reactant: CN(C)N(C)CC(O)(O)BN
Product: CN(C)N(C)CC(=O)BN.O
Reaction energy: 11 kcal/mol

Reactant: CN(C)N(C)CC(O)(O)BN
Product: CN(C)N(C)/C=C(/O)BN.O
Reaction energy: 15 kcal/mol

* * *

Reactant: OC/C=C1/CN1
Product: N=C1CC1CO
Reaction energy: -8 kcal/mol

Reactant: OC/C=C1/CN1
Product: C=CC1=NC1.O
Reaction energy: 4 kcal/mol

Reactant: OC/C=C1/CN1
Product: CN=C=CCO
Reaction energy: -14 kcal/mol

Reactant: OC/C=C1/CN1
Product: OC[C@H]1[C@H]2CN12
Reaction energy: 3 kcal/mol

Reactant: OC/C=C1/CN1
Product: C=C=C1CN1.O
Reaction energy: 25 kcal/mol

* * *

Reactant: O[C@H]1[C@H]2C[C@@]12CS
Product: O=C[C@H]1C[C@@H]1CS
Reaction energy: -29 kcal/mol

Reactant: O[C@H]1[C@H]2C[C@@]12CS
Product: O=CC1(CS)CC1
Reaction energy: -31 kcal/mol

Reactant: O[C@H]1[C@H]2C[C@@]12CS
Product: C=C(/C=C/O)CS
Reaction energy: -27 kcal/mol

Reactant: O[C@H]1[C@H]2C[C@@]12CS
Product: C=C/C(=C/O)CS
Reaction energy: -28 kcal/mol

Reactant: O[C@H]1[C@H]2C[C@@]12CS
Product: OC1C=C(CS)C1
Reaction energy: -16 kcal/mol

Reactant: O[C@H]1[C@H]2C[C@@]12CS
Product: O[C@H](S)[C@@]12C[C@@H]1C2
Reaction energy: 0 kcal/mol

* * *

Reactant: BC(=C)C(C)C
Product: CC(C)C1BC1
Reaction energy: 14 kcal/mol

Reactant: BC(=C)C(C)C
Product: C=C1BCC1C.[H][H]
Reaction energy: 36 kcal/mol

Reactant: BC(=C)C(C)C
Product: BCC(C)C=C
Reaction energy: 5 kcal/mol

Reactant: BC(=C)C(C)C
Product: BC=C.C=CC
Reaction energy: 26 kcal/mol